Easiest reactions found, calculated (gas phase, electronic energies; relative to separate molecules; machine-learned potential, ±1.8 kJ/mol)

{"reactant": "C=C(NS)OC", "reactions_kj_mol": [{"product": "COC1(C)NS1", "barrier": 172, "reaction_energy": 0}, {"product": "CO/C(C)=N\\S", "barrier": 227, "reaction_energy": -45, "type": "[1,3] hydrogen shift"}, {"product": "C=C([N-]S)[OH+]C", "barrier": 240, "reaction_energy": 232, "type": "[1,3] hydrogen shift"}, {"product": "CCC(=O)NS", "barrier": 285, "reaction_energy": -135, "type": "[1,3] shift of a group"}]}

{"reactant": "F/C=C1/NCS1.NC(=O)[SiH2]O", "reactions_kj_mol": [{"product": "N[C@](O)([SiH2]O)[C@H](F)C1=NCS1", "barrier": 66, "reaction_energy": -62, "type": "addition"}]}